Ring closure (ring of 4): 6 computed examples (electronic energies, gas phase; closed-shell steps only)

barrier, reaction energy in kcal/mol
- CC(C)=C/N=C(\C)S → CC1(C)C=NC1(C)S: 45.0 ± 0.6, 12.8 ± 0.6
- C=CC1=CC(C(C)C)C1 → CC(C)[C@@H]1CC2=CC[C@@H]21: 59.6 ± 0.4, 36.7 ± 0.4
- NC(=O)C1[CH+]CCC1 → O=C1[NH2+][C@@H]2CCC[C@H]12: 5.7 ± 0.6, -19.2 ± 0.6
- C#CC(O)NC(=C)N=N → C#CC(O)NC1=NNC1: 48.4 ± 0.6, 5.8 ± 0.6
- C=NC(=C=S)/C=C/CC → CC/C=C/C1=NCC1=S: 26.4 ± 0.7, -6.4 ± 0.6
- C=C(C)N=C=C1OCOC1C → CC1=N/C(=C2\OCOC2C)C1: 33.9 ± 0.8, -11.4 ± 0.8